Loss of hydrogen, calculated (gas phase, no zero-point energy; products apart; closed-shell steps only; from a machine-learned potential)

(reaction energy, barrier; kJ/mol)
CP/C=C(/Cl)NSC>>C/P=C/C(Cl)=N/SC.[H][H]  103 ± 2  204 ± 2
C/C(=C/CO)NO>>CC(/C=C/O)=N\O.[H][H]  64 ± 2  222 ± 2
[SiH3]N(S)C1CC1>>C1CC1N1[SiH2]S1.[H][H]  107 ± 2  243 ± 2
CN1CNC[SiH2]1>>CN1C=NC[SiH2]1.[H][H]  71 ± 2  319 ± 2
OC1OO1>>O=C1OO1.[H][H]  91 ± 1  380 ± 1
CCCC(Cl)(Cl)CO>>CCCC(Cl)(Cl)C=O.[H][H]  122 ± 2  399 ± 2